Lowest calculated barriers found (gas phase, electronic energies; reactants and products apart; closed-shell steps only)

C=C(NN)C(F)(F)[SiH3]
- C/C(=[NH+]\[NH-])C(F)(F)[SiH3]: barrier 41.6 ± 0.6 kcal/mol, ΔE 10.4 ± 0.6 kcal/mol
- NNC(C[SiH3])=C(F)F: barrier 46.4 ± 0.6 kcal/mol, ΔE 2.0 ± 0.6 kcal/mol
- C/C(=N/N)C(F)(F)[SiH3]: barrier 61.8 ± 0.6 kcal/mol, ΔE -7.8 ± 0.6 kcal/mol
- C/C(=[NH+]/[NH-])C(F)(F)[SiH3]: barrier 74.4 ± 0.6 kcal/mol, ΔE 11.9 ± 0.6 kcal/mol
- C=C(NN)C(F)=[SiH2].F: barrier 79.6 ± 0.6 kcal/mol, ΔE 34.4 ± 0.6 kcal/mol
- C=C=NN.FC(F)[SiH3]: barrier 107.6 ± 0.6 kcal/mol, ΔE 32.2 ± 0.6 kcal/mol


CC1=C2CN=COC2(C)C1
- C=C(C)C1=C(C)OC=NC1: barrier 31.4 ± 0.7 kcal/mol, ΔE -10.2 ± 0.7 kcal/mol
- C=C1CC(C)=C1C/N=C\O: barrier 55.0 ± 0.7 kcal/mol, ΔE 10.9 ± 0.7 kcal/mol
- C[C@@]12C[C@@]3(C)OC=N[C@@H]1[C@@H]23: barrier 70.2 ± 2.1 kcal/mol, ΔE -0.6 ± 0.7 kcal/mol
- C=C=C1CN=COC1(C)C: barrier 76.7 ± 2.1 kcal/mol, ΔE 3.5 ± 0.7 kcal/mol


C=C(Br)CC(C)N
- C=C(C)Br.CC=N: barrier 50.2 ± 0.5 kcal/mol, ΔE 18.5 ± 0.5 kcal/mol
- C=C(C)Br.C=CN: barrier 57.1 ± 0.5 kcal/mol, ΔE 21.5 ± 0.5 kcal/mol
- Br.C=C=CC(C)N: barrier 66.7 ± 0.5 kcal/mol, ΔE 32.4 ± 0.6 kcal/mol
- Br.C#CCC(C)N: barrier 66.9 ± 0.5 kcal/mol, ΔE 31.9 ± 0.5 kcal/mol
- C=CCC(=C)Br.N: barrier 77.2 ± 0.5 kcal/mol, ΔE 18.3 ± 0.5 kcal/mol
- CC(N)C/C=C\Br: barrier 83.9 ± 0.5 kcal/mol, ΔE 2.0 ± 0.5 kcal/mol


C=C(S)[C@@H](O)[C@@](C)(O)ON
- C=C(S)C(O)C(C)=O.NO: barrier 47.4 ± 0.7 kcal/mol, ΔE 11.1 ± 0.7 kcal/mol
- CC(=S)[C@@H](O)[C@@](C)(O)ON: barrier 57.7 ± 0.7 kcal/mol, ΔE -5.5 ± 0.7 kcal/mol


C[C@@H]1[C@@H]2C[C@H]1C(O)=N2
- C[C@H]1[C@@H]2CC=C(O)N12: barrier 38.3 ± 2.1 kcal/mol, ΔE -0.6 ± 0.6 kcal/mol
- C[C@@H]1[C@@H]2C[C@H]1C(=O)N2: barrier 43.4 ± 0.6 kcal/mol, ΔE -14.4 ± 0.6 kcal/mol
- C[C@H]1CC[C@@H]1N=C=O: barrier 73.7 ± 0.6 kcal/mol, ΔE -21.5 ± 0.6 kcal/mol


C=C(CC)N=S.CS/C(C)=C\O
- CC/C(CO/C=C(/C)SC)=N/S: barrier 19.8 ± 2.2 kcal/mol, ΔE -23.2 ± 2.2 kcal/mol
- CC/C(CC/C(=C/O)SC)=N/S: barrier 30.9 ± 2.2 kcal/mol, ΔE -36.8 ± 2.2 kcal/mol
- CC/C(C)=N/SC/C(=C/O)SC: barrier 33.7 ± 2.2 kcal/mol, ΔE -40.9 ± 2.2 kcal/mol


C=C(C)C(C)(CC)C(C)C
- C=C.CC(C)=C(C)C(C)C: barrier 56.9 ± 0.4 kcal/mol, ΔE 22.9 ± 0.4 kcal/mol
- C=CC.CCC(C)=C(C)C: barrier 61.5 ± 0.4 kcal/mol, ΔE 20.2 ± 0.4 kcal/mol
- C.C#CC(C)(CC)C(C)C: barrier 120.4 ± 0.4 kcal/mol, ΔE 29.8 ± 0.4 kcal/mol


O=C1C=C(S[SiH3])C(O)ON1
- OC1=NOC(O)C(S[SiH3])=C1: barrier 45.7 ± 0.7 kcal/mol, ΔE 4.9 ± 0.7 kcal/mol
- O=C/C(=C\C(=O)NO)S[SiH3]: barrier 47.9 ± 0.7 kcal/mol, ΔE 4.4 ± 0.7 kcal/mol
- OC1ONC(O[SiH3])=CC1=S: barrier 62.0 ± 0.7 kcal/mol, ΔE 1.2 ± 0.7 kcal/mol
- O=CC1(S[SiH3])CC(=O)NO1: barrier 63.0 ± 0.7 kcal/mol, ΔE 2.4 ± 0.7 kcal/mol
- O=C/C(=C\C(O)=[NH+]/[O-])S[SiH3]: barrier 63.2 ± 0.7 kcal/mol, ΔE 20.6 ± 0.7 kcal/mol
- OC1=C[C-]([S+]=[SiH2])C(O)ON1: barrier 64.6 ± 0.7 kcal/mol, ΔE 48.8 ± 0.8 kcal/mol
- O=CONC(=O)/C=C/S[SiH3]: barrier 80.1 ± 0.7 kcal/mol, ΔE 1.0 ± 0.7 kcal/mol
- O=C1NO[C@@H](O)[C@@H]2S[SiH2][C@@H]12: barrier 93.9 ± 0.7 kcal/mol, ΔE -5.3 ± 0.7 kcal/mol